Retro-[2+2] cycloaddition, calculated (gas phase, no zero-point energy; products apart; closed-shell steps only; from a machine-learned potential)

reaction energy, barrier in kcal/mol
O=C1CSP1SC(F)[SiH3] → C=C=O.FC([SiH3])SP=S: 16.4 ± 0.6, 43.7 ± 0.6
CCN1COC1(O)O → C=NCC.O=C(O)O: -12.7 ± 0.6, 38.3 ± 0.6
C[C@]1(N)C[C@H](F)S1 → C=CF.CC(N)=S: 14.4 ± 0.5, 59.7 ± 0.5
C[C@H]1[C@@H](N)N(N)[C@@]1(N)O → C/C=C\N.N/N=C(/N)O: 5.0 ± 0.6, 56.8 ± 0.6
PN1N=CN1 → C#N.N=NP: -11.5 ± 0.4, 39.6 ± 2.0
NO[C@H]1O[C@H](O)[C@H]1F → NOC=O.O/C=C/F: 3.2 ± 0.6, 55.5 ± 0.6
CN1COC12CC2 → C=O.CN=C1CC1: 11.3 ± 0.5, 44.7 ± 0.5
C=C1O[C@](C)(OCN)[C@@H]1N → C/C(=C/N)OCN.C=C=O: 13.1 ± 0.7, 36.0 ± 0.7
CC1(C)CC(C)(S)O1 → C=C(C)C.CC(=O)S: 2.4 ± 0.6, 55.6 ± 0.6
C=C(F)C1(CO)[OH+][BH2-]C1=N → BO.C=C(F)C(=C=N)CO: -12.7 ± 0.7, 23.9 ± 0.7
C[C@H]1SC[C@]1([SiH3])S → C/C=C(\[SiH3])S.C=S: 29.2 ± 0.6, 58.0 ± 2.1
C[C@H]1SC[C@]1([SiH3])S → C=C([SiH3])S.CC=S: 24.1 ± 0.5, 60.9 ± 2.1